Calculated relative energies of isomers, kcal/mol (electronic energies, gas phase; best shapes found; ±0.6 kcal/mol)

C=CC1CSSC(C)=N1  0.0
C=C1S[C@H](C)[C@H]2CSN12  19.0
C=CC1CSN1C(C)=S  20.3
C/C1=N\SC/C=C/CS1  29.1
C=C=CCS/N=C(\C)S  35.0

C[C@H](F)[C@H](C)/C(S)=C\O  0.0
C[C@H](F)[C@H](C)C(=S)CO  1.4
C[C@@H]([C@H](C)F)[C@]1(S)CO1  14.2

O=C/C(O)=C1\C=CC=N1  0.0
O=C=C(O)C1=NCC=C1  16.4
O=C=C(O)C1=CCC=N1  21.1
O=C1C=CCN=C=C1O  37.3

CC1=CSCOC1=O  0.0
CC(=C=O)CSC=O  17.1
C=C1[C@H]2SCO[C@@]12O  53.9

C=C=C1SC(C)CP1CC  0.0
C=CC(=S)P(/C=C/C)CC  5.2
C=CCP(CC)C(=S)C=C  7.3

C[C@]1(F)C[C@H]2OCC=C2N1  0.0
C[C@H](F)/N=C1/C=CO[C@H]1C  0.5
C/C(F)=N/C1=CCOC1C  4.2
C=C(F)NC1=CCOC1C  14.8
C[C@H]1OC[C@@H]2C1=N[C@]2(C)F  27.4